Calculated reaction energies (electronic energies, gas phase; products apart; ±0.6 kcal/mol)

O=C1[SiH2][C@@H](Cl)[C@@H]1CO
* C=O.OC1=CC(Cl)[SiH2]1, energy change +22.5 kcal/mol  (loss of formaldehyde)
* O=C1[SiH2]OCC1CCl, energy change -38.1 kcal/mol
* O=C[C@H]1[C@H](Cl)[SiH2][C@@H]1O, energy change +0.3 kcal/mol
* O=C1[C@@H](CO)C[Si@@H]1Cl, energy change -40.8 kcal/mol
* OCC1=C(O)[SiH2]C1Cl, energy change -2.3 kcal/mol
* O=C=[SiH]C(Cl)CCO, energy change +5.0 kcal/mol
* OC[C@@H]1C(O)=[SiH][C@H]1Cl, energy change +25.8 kcal/mol  ([1,3] hydrogen shift)